Calculated reactions (gas phase, electronic energies)

Reactions of CS[C@@H](Cl)C#C[C@H]1CO1

| product | barrier (kJ/mol) | kind |
|---|---|---|
| C=S.ClC=C=CC1CO1 | 186 ± 3 |  |
| CSC(Cl)C1=C=CCO1 | 259 ± 3 | [1,3] shift of a group |
| CSC(Cl)=C=C=CCO | 260 ± 3 |  |
| ClC1=CSC[C@@H]1[C@H]1CO1 | 265 ± 3 |  |
| CSC(Cl)C#CC(C)=O | 269 ± 9 |  |

Reactions of C/C=N\C/C(O)=N/C

| product | barrier (kJ/mol) | kind |
|---|---|---|
| C=CN1CC1(O)NC | 161 ± 2 |  |
| C[C@@H]1N=C[C@@H](O)N1C | 229 ± 2 |  |
| C=NCC.CN=C=O | 232 ± 2 |  |
| C=NC1(O)CN1CC | 281 ± 2 |  |